Calculated reaction path (gas phase, electronic energies; ±0.02 eV)

CC[C@@]1(Cl)C[C@@H](C)C1 → CCC1=CC(C)C1.Cl (loss of hydrogen chloride)

Start (Å)
C -1.523 -1.561 1.899
C -1.505 -0.272 1.091
C -0.670 -0.350 -0.165
Cl -1.375 -1.573 -1.289
C 0.851 -0.576 -0.042
C 1.066 0.429 -1.196
C 2.207 1.413 -1.082
C -0.371 0.943 -0.948
H -0.509 -1.879 2.145
H -2.068 -1.424 2.831
H -2.000 -2.363 1.338
H -1.084 0.538 1.694
H -2.521 0.026 0.823
H 1.206 -0.165 0.907
H 1.216 -1.593 -0.157
H 1.109 -0.104 -2.145
H 3.170 0.906 -1.131
H 2.175 2.150 -1.885
H 2.156 1.950 -0.133
H -1.005 1.160 -1.803
H -0.369 1.795 -0.264

Saddle point (Å), 2.29 eV above the start
C -1.355 -1.410 2.003
C -1.474 -0.148 1.163
C -0.473 -0.030 0.102
Cl -1.414 -2.143 -1.414
C 0.824 -0.582 -0.105
C 1.126 0.436 -1.223
C 2.160 1.489 -0.885
C -0.354 0.898 -1.066
H -0.364 -1.496 2.447
H -2.086 -1.395 2.808
H -1.536 -2.276 1.370
H -1.290 0.746 1.779
H -2.466 -0.028 0.731
H 1.482 -1.002 0.648
H 0.270 -1.465 -0.665
H 1.335 -0.029 -2.183
H 3.155 1.048 -0.820
H 2.186 2.266 -1.649
H 1.938 1.961 0.074
H -1.041 0.673 -1.877
H -0.465 1.939 -0.751

Product (Å), +0.80 eV from the start
C -1.202 -1.292 2.188
C -1.512 -0.144 1.240
C -0.417 0.115 0.267
Cl -1.312 -2.454 -1.948
C 0.797 -0.422 0.041
C 1.095 0.463 -1.155
C 2.278 1.403 -1.036
C -0.314 1.089 -0.890
H -0.311 -1.081 2.777
H -2.029 -1.466 2.874
H -1.027 -2.214 1.634
H -1.708 0.774 1.800
H -2.428 -0.350 0.679
H 1.369 -1.198 0.535
H -0.663 -1.709 -1.118
H 1.135 -0.084 -2.100
H 3.218 0.851 -1.020
H 2.309 2.099 -1.872
H 2.210 1.980 -0.113
H -1.047 0.950 -1.685
H -0.283 2.142 -0.608

Changing bonds at start, saddle and product (Å; atoms numbered as listed): C3-Cl4 1.80, 2.77, 3.51; C5-H15 1.09, 1.18, 2.27; Cl4-H15 2.83, 1.96, 1.29